Calculated relative energies of isomers, eV (gas phase, electronic energies; best shapes found; ±0.03 eV)

| isomer | energy |
|---|---|
| CC(C)(Cl)CC(C)(S)Cl | 0.00 |
| CC[C@@](C)(Cl)[C@@](C)(S)Cl | 0.05 |
| CC(S)(Cl)C(C)(C)CCl | 0.09 |
| C[C-]([SH+]Cl)C(C)(C)CCl | 1.32 |